Computed reactant, transition state and product (gas phase, electronic energies; ±0.6 kcal/mol)

CCC[SiH2]C(C)CO → C=C(C)[SiH2]CCC.O (loss of water)

Start (Å)
C 0.51 -3.65 -1.23
C 0.74 -2.16 -1.45
C 0.22 -1.30 -0.29
Si 0.55 0.52 -0.50
C -0.11 1.56 0.92
C 0.40 3.00 0.84
C -1.63 1.52 0.97
O -2.18 2.22 2.07
H 1.03 -3.99 -0.34
H 0.87 -4.23 -2.08
H -0.55 -3.86 -1.11
H 1.80 -1.97 -1.60
H 0.24 -1.84 -2.37
H -0.85 -1.47 -0.16
H 0.69 -1.63 0.65
H -0.06 1.00 -1.77
H 2.01 0.75 -0.60
H 0.26 1.10 1.84
H 0.10 3.46 -0.11
H -0.01 3.61 1.64
H 1.49 3.04 0.89
H -2.04 2.02 0.08
H -2.00 0.49 0.96
H -1.91 1.77 2.87

Saddle point (Å), 68 kcal/mol above the start
C 0.77 -3.65 -0.53
C 0.84 -2.25 -1.11
C 0.25 -1.19 -0.17
Si 0.42 0.56 -0.82
C -0.31 1.83 0.30
C 0.45 3.12 0.56
C -1.73 1.89 0.43
O -1.75 1.20 2.13
H 1.33 -3.71 0.40
H 1.19 -4.39 -1.22
H -0.26 -3.94 -0.32
H 1.88 -1.99 -1.33
H 0.31 -2.22 -2.06
H -0.81 -1.41 0.02
H 0.75 -1.24 0.81
H -0.19 0.58 -2.18
H 1.86 0.87 -0.98
H -0.65 1.21 1.55
H 0.50 3.77 -0.32
H -0.01 3.70 1.37
H 1.48 2.92 0.86
H -2.23 2.82 0.66
H -2.36 1.15 -0.06
H -2.15 0.32 2.15

Product (Å), 5 kcal/mol from the start
C 1.61 -3.24 -0.21
C 1.26 -1.99 -1.02
C 0.52 -0.94 -0.19
Si 0.07 0.58 -1.19
C -0.62 1.95 -0.12
C 0.19 2.42 1.05
C -1.81 2.51 -0.41
O -2.11 0.18 2.14
H 2.21 -2.97 0.66
H 2.17 -3.96 -0.80
H 0.70 -3.72 0.15
H 2.18 -1.55 -1.42
H 0.65 -2.28 -1.88
H -0.39 -1.36 0.24
H 1.13 -0.63 0.66
H -0.95 0.24 -2.22
H 1.28 1.07 -1.88
H -2.14 0.74 1.36
H 1.18 2.76 0.74
H -0.30 3.25 1.57
H 0.34 1.61 1.77
H -2.21 3.32 0.18
H -2.40 2.18 -1.26
H -2.99 -0.20 2.21

Bond lengths, start to saddle to product (Å; atoms in order): C5-H18 1.10, 1.44, 2.45; C7-O8 1.42, 1.83, 3.47; O8-H18 2.70, 1.24, 0.96